Isomers by computed energy, eV (gas phase, no zero-point energy; best shapes found)

isomer,energy
C=C(OC=S)C(C)N=N,0.00
C=C([O-])C(C)/N=[NH+]/C=S,0.92 ± 0.09
C=C(OC[S-])C(C)[N+]#N,1.48 ± 0.09

isomer,energy
COc1ccc(N2C(=O)CC(=O)NC2=O)cc1,0.00
COc1ccc(NC(=O)CC(=O)N=C=O)cc1,0.80 ± 0.05
COc1ccc(N(C(C)=O)C(=O)N=C=O)cc1,0.82 ± 0.05

isomer,energy
C=NC1C=C(C)NCC1,0.00
CC1=NCC[C@@H]2NC[C@H]12,0.17 ± 0.03
CC1=CCNC2CCN12,0.40 ± 0.03
C[C@@]12NCC[C@H]3[C@@H]1CN32,1.73 ± 0.03
C/C1=C/C/[NH+]=C\CC[N-]1,2.19 ± 0.03

isomer,energy
N#CC1C=CC=C1[S-],0.00
N#C[CH-]c1cccs1,0.11 ± 0.02
C=C=C/C([S-])=C\C#N,0.89 ± 0.02
N#CCc1cc[c-]s1,1.18 ± 0.02
N#CCc1[c-]ccs1,1.41 ± 0.03
[C-]1=NC1c1cccs1,2.14 ± 0.02
N#C[C@@H]1C2=C[CH-][C@H]1S2,3.28 ± 0.03

isomer,energy
N#C[CH-]c1ccc(C#N)cc1,0.00
N#CCc1[c-]cc(C#N)cc1,1.66 ± 0.03
N#Cc1ccc(C2[C-]=N2)cc1,2.19 ± 0.03

isomer,energy
C=CC([O-])(C=C)c1ccco1,0.00
C=CC(O)(C=C)c1[c-]cco1,0.82 ± 0.02
[CH-]=CC(O)(C=C)c1ccco1,0.93 ± 0.02
C=[C-]C(O)(C=C)c1ccco1,1.04 ± 0.02
[CH-]=COC1=COC1(C=C)C=C,3.39 ± 0.02